Calculated reactions (electronic energies, gas phase; relative to separate molecules; closed-shell steps only; from a machine-learned potential)

{
  "reactant": "C/N=C(/N)C1CC1",
  "reactions_kj_mol": [
    {
      "product": "CNC(=N)C1CC1",
      "barrier": 179,
      "error": 2,
      "type": "[1,3] hydrogen shift"
    },
    {
      "product": "C=N/C(N)=C/CC",
      "barrier": 288,
      "error": 2
    },
    {
      "product": "CCC1C(=N)N1C",
      "barrier": 337,
      "error": 2
    }
  ]
}

{
  "reactant": "C/C(N)=C/CS.C=C(F)CC=O",
  "reactions_kj_mol": [
    {
      "product": "C=C(N)[C@@H](CS)[C@@](C)(F)CC=O",
      "barrier": 156,
      "error": 4,
      "type": "addition"
    },
    {
      "product": "C=C(N)[C@@H](CS)C[C@@H](F)CC=O",
      "barrier": 157,
      "error": 4,
      "type": "addition"
    }
  ]
}

{
  "reactant": "COC(=O)N(C)/C=C(/C)O",
  "reactions_kj_mol": [
    {
      "product": "CO[C@@]1(O)[C@H](C(C)=O)N1C",
      "barrier": 168,
      "error": 3
    },
    {
      "product": "COC1(O)OC(C)=CN1C",
      "barrier": 188,
      "error": 3
    },
    {
      "product": "COC(=O)N(C)CC(C)=O",
      "barrier": 273,
      "error": 3,
      "type": "[1,3] hydrogen shift"
    },
    {
      "product": "C=[N+]([CH-]C(C)O)C(=O)OC",
      "barrier": 283,
      "error": 3,
      "type": "[1,4] hydrogen shift"
    },
    {
      "product": "C.COC(=O)/N=C/C(C)=O",
      "barrier": 310,
      "error": 9,
      "type": "loss of methane"
    },
    {
      "product": "C=C=CN(C)C(=O)OC.O",
      "barrier": 353,
      "error": 3,
      "type": "loss of water"
    }
  ]
}

{
  "reactant": "CCO[C@@H]1OC=C(C)[C@H]1ON",
  "reactions_kj_mol": [
    {
      "product": "CCOC1C=C(C)CO1.N=O",
      "barrier": 207,
      "error": 3
    },
    {
      "product": "CCOC1OC=C(C)C1=O.N",
      "barrier": 294,
      "error": 3,
      "type": "loss of ammonia"
    },
    {
      "product": "CCOC/C(ON)=C(/C)C=O",
      "barrier": 318,
      "error": 3
    },
    {
      "product": "CC[C@@](C)(C=O)[C@H](C=O)ON",
      "barrier": 324,
      "error": 3
    },
    {
      "product": "CCO/C=C(/ON)C(C)C=O",
      "barrier": 327,
      "error": 3
    },
    {
      "product": "C=C(C)C(ON)C(=O)OCC",
      "barrier": 439,
      "error": 3
    }
  ]
}

{
  "reactant": "C[C@@]1(S)[C@@H](Cl)N1O",
  "reactions_kj_mol": [
    {
      "product": "CC(S)(Cl)/C=N/O",
      "barrier": 110,
      "error": 9
    },
    {
      "product": "C/C(S)=[N+](/O)[CH-]Cl",
      "barrier": 139,
      "error": 2,
      "type": "ring opening"
    },
    {
      "product": "CC(=S)C(Cl)NO",
      "barrier": 148,
      "error": 2
    },
    {
      "product": "CC(=S)/N=C/Cl.O",
      "barrier": 171,
      "error": 2,
      "type": "loss of water"
    },
    {
      "product": "C=C(S)C(Cl)NO",
      "barrier": 190,
      "error": 2
    }
  ]
}

{
  "reactant": "CC(=O)C[C+](C)CCO",
  "reactions_kj_mol": [
    {
      "product": "C=C(CCO)CC(C)=[OH+]",
      "barrier": 17,
      "error": 2,
      "type": "[1,5] hydrogen shift"
    },
    {
      "product": "CC(=O)CC(C)CC=[OH+]",
      "barrier": 66,
      "error": 2,
      "type": "[1,3] hydrogen shift"
    },
    {
      "product": "CC1=[O+]CC(CCO)C1",
      "barrier": 85,
      "error": 2
    }
  ]
}

{
  "reactant": "[SiH3]C1COO1",
  "reactions_kj_mol": [
    {
      "product": "C=O.O=C[SiH3]",
      "barrier": 88,
      "error": 8,
      "type": "retro-[2+2] cycloaddition"
    }
  ]
}

{
  "reactant": "COC[CH+][C@@H]1C[C@@H]1C",
  "reactions_kj_mol": [
    {
      "product": "[CH2+][C@@H]1[C@H](C)[C@H]1COC",
      "barrier": 34,
      "error": 1,
      "type": "[1,3] shift of a group"
    },
    {
      "product": "COC/C=C/[C+](C)C",
      "barrier": 151,
      "error": 1
    }
  ]
}